Calculated relative energies of isomers, kcal/mol (gas phase, electronic energies; best shapes found; ±0.5 kcal/mol)

C[C@H]1C[Si@@]([S-])(Cl)[NH2+]1 < CC1(C)[NH2+][Si]1([S-])Cl < CC(N)C[Si](=S)Cl < C[C@]1(N)C[Si@@]1(S)Cl
0.0, 13.7, 18.4, 38.1

CC(=N)C1CPNP1C < C=C(N)C1CPNP1C < CP1[C@H]2CPN1[C@]2(C)N < [CH-]=C([NH3+])C1CPNP1C
0.0, 3.5, 31.7, 73.9

OC/C=C\C(F)=S < C=CC(F)(S)C=O < O/C=C/C=C(\F)S < O[C@H]1C[C@@H]2S[C@]12F < O[C@H]1C=C[C@]1(F)S < F[C@]1(S)C[C@@H]2O[C@@H]21
0.0, 1.7, 3.3, 12.6, 12.9, 25.5

CNCC#CCF < C=C=C(F)CNC < CN1C/C1=C\CF < CNCC1=C(F)C1 < C[NH2+]CC#C[CH-]F
0.0, 0.6, 2.6, 21.9, 53.0

BC(=C)C#CC#CF < B/C=C\C#CC#CF < FC#CC#CC1BC1
0.0, 0.4, 13.8

CCC1=CSCC(CCl)C1 < C/C=C(/C=S)CC(C)CCl < CC/C(C=S)=C/C(C)CCl < CC[C@@]1(C=S)C[C@@H](CCl)C1 < C=C(CCl)CC(C=S)CC
0.0, 13.7, 17.6, 23.0, 23.2